Loss of hydrogen cyanide, calculated (gas phase, electronic energies; products apart; closed-shell steps only)

barrier, reaction energy in kcal/mol
C=NC1C=CC=C1 | C#N.C1=CCC=C1 | 43.2 ± 0.6 | -2.1 ± 0.5
C=NS/C(CCl)=N/[SiH2]C | C#N.C[SiH2]NC(=S)CCl | 36.3 ± 0.6 | -19.6 ± 0.6
N#C[Si@H]1CNC[C@H]1N=N | C#N.C1NC[Si@@H]2N=N[C@H]12 | 80.3 ± 0.6 | +38.9 ± 0.6
C=C=C1O[C@H](C)O[C@H]1N=C | C#N.C=CC1=COC(C)O1 | 42.6 ± 0.8 | -12.2 ± 0.7
C[SiH](O)C1(C=N)CCC1 | C#N.C[SiH](O)C1CCC1 | 103.6 ± 2.1 | +12.7 ± 0.6